Isomers by computed energy, kcal/mol (gas phase, no zero-point energy; best shapes found; machine-learned potential, ±0.6 kcal/mol)

| isomer | energy |
|---|---|
| CC1(/C(F)=C/O)CS1 | 0.0 |
| C=C(CS)/C(F)=C/O | 1.7 |
| OCC(F)=C1CSC1 | 7.6 |

| isomer | energy |
|---|---|
| CN1CCC(O)([SiH3])C1(C)C | 0.0 |
| CCN(C)C(C)(C)C(=O)[SiH3] | 9.3 |
| CCN(C)C(C)(C)C(O)=[SiH2] | 35.5 |

| isomer | energy |
|---|---|
| CCC(=N)C(=N)O | 0.0 |
| CCC1NNC1=O | 26.7 |
| CCC(=C=O)NN | 47.0 |
| CCC1=C(O)NN1 | 54.6 |
| CCC1=[NH+][N-]C1O | 74.4 |

| isomer | energy |
|---|---|
| C=C1CCN[C@@H]1[C@@H](C)CC | 0.0 |
| C=CC(=C)[C@H](N)[C@@H](C)CC | 10.6 |
| C=C[C@]1(C)C[C@@H](CC)[C@H]1N | 14.2 |
| C/C=C1/C[C@]1(N)[C@@H](C)CC | 25.1 |